Isomers, calculated energies in kcal/mol (electronic energies, gas phase; best shapes found; from a machine-learned potential)

| isomer | energy |
|---|---|
| C=CCC/C=N/S | 0.0 |
| C=CCC/C=N\S | 0.4 ± 0.5 |
| C=CCN(S)C=C | 9.7 ± 0.5 |

| isomer | energy |
|---|---|
| CC/C=C/C(=O)S | 0.0 |
| CCC1CC(=S)O1 | 10.4 ± 0.5 |
| CCC(O)C=C=S | 21.8 ± 0.5 |
| CCC1C=C(S)O1 | 32.4 ± 0.5 |

| isomer | energy |
|---|---|
| COCC(=O)C(=O)F | 0.0 |
| COC1(F)OCC1=O | 13.7 ± 0.6 |
| CO[C@]1(F)O[C@H]1C=O | 21.6 ± 0.6 |
| COC1(F)OC=C1O | 33.7 ± 0.6 |
| CO[C@]1(F)O[C@@H]2O[C@@H]21 | 40.7 ± 0.6 |

| isomer | energy |
|---|---|
| NCOS(=O)(=O)O | 0.0 |
| NC[OH+]S(=O)(=O)[O-] | 16.8 ± 0.5 |
| NC1OS1(=O)(O)O | 61.0 ± 1.8 |